Isomers by computed energy, kJ/mol (gas phase, electronic energies; best shapes found; from a machine-learned potential, ±3 kJ/mol)

isomer,energy
O=C1CC=C=NN=C1F,0
O=C1C(F)=NN=C2CC12,16
O=C/C(F)=N\N=C1C=C1,86
O=C=C(F)/N=N\C1=CC1,220